[1,3] hydrogen shift: 15 computed examples (electronic energies, gas phase; closed-shell steps only; from a machine-learned potential)

(barrier, reaction energy; kJ/mol)
CCC1=NN(S)C1 | CCC1=[NH+]N([S-])C1 | 171 ± 2 | 118 ± 2
CC(C)(Cl)C(O)=S | CC(C)(Cl)C(=O)S | 123 ± 2 | -15 ± 2
CC(=O)CSCP(C)C | C/C(O)=C\SCP(C)C | 278 ± 3 | 43 ± 3
CC(=O)CCSCS | C=C(O)CCSCS | 297 ± 2 | 52 ± 2
C=CCSCC(N)=O | C=CCSCC(=N)O | 198 ± 2 | 51 ± 2
CCCSC[N+](=O)[O-] | CCCS/C=[N+](/[O-])O | 270 ± 2 | 58 ± 2
CO/C(S)=C/C(=O)CF | COC(S)=C=C(O)CF | 329 ± 3 | 135 ± 3
C=C=C(O)N1CC1 | C=C=C([O-])[NH+]1CC1 | 159 ± 2 | 85 ± 2
CS(=O)C1=CC1c1ccco1 | [CH2-][S+](O)C1=CC1c1ccco1 | 216 ± 3 | 125 ± 3
COC(=O)CSC[N+](=O)[O-] | COC(=O)CS/C=[N+](\[O-])O | 257 ± 3 | 51 ± 3
CC(=O)CCSCC1CC1 | C/C(O)=C\CSCC1CC1 | 289 ± 3 | 44 ± 3
C/N=C1\NCC1(C)N | C/N=C1\N[CH-]C1(C)[NH3+] | 299 ± 2 | 287 ± 2
CC1CN1N[SiH3] | C[C-]1CN1[NH2+][SiH3] | 287 ± 2 | 285 ± 2
CC(=O)NC1=CC1c1ccc(Cl)cc1 | C/C(O)=N\C1=CC1c1ccc(Cl)cc1 | 188 ± 4 | 50 ± 4
NC(=O)CSCO | N/C(O)=C\SCO | 251 ± 2 | 83 ± 2